Calculated reactions, lowest barriers found (gas phase, electronic energies; reactants and products apart; closed-shell steps only; machine-learned potential, ±0.7 kcal/mol)

From F[C@@H]1C[C@@]12NO2.O=C(Br)CCl
  O=C(CCl)NBr.O=C1CC1F   activation energy 9.3 kcal/mol, ΔE -31.4 kcal/mol

* * *

From NC(=O)C=C=O.NN1CC2CN21
  N/C(O)=C/C(=O)[C@@H]1[C@@H]2CN(N)N12   activation energy 33.9 kcal/mol, ΔE -5.8 kcal/mol  (addition)

* * *

From CB(O)OC#N.FC(CS)CS
  CB(O)SCC(F)CS.N=C=O   activation energy 23.4 kcal/mol, ΔE -10.9 kcal/mol
  CB(O)OC(=N)SCC(F)CS   activation energy 42.5 kcal/mol, ΔE -26.2 kcal/mol  (addition)
  C.N#COB(O)SCC(F)CS   activation energy 48.9 kcal/mol, ΔE -13.1 kcal/mol
  CB(O)OC(=N)[C@@H](S)[C@@H](F)CS   activation energy 84.3 kcal/mol, ΔE -26.1 kcal/mol  (addition)

* * *

From C=C(O)C#CC(C)(F)P
  CC(O)=C=C1PC1(C)F   activation energy 45.3 kcal/mol, ΔE +3.0 kcal/mol
  C=C(O)C#CC(C)=P.F   activation energy 50.4 kcal/mol, ΔE +3.8 kcal/mol  (loss of hydrogen fluoride)
  C=C(O)C#CC(=C)P.F   activation energy 58.0 kcal/mol, ΔE +8.7 kcal/mol  (loss of hydrogen fluoride)
  C=C1O/C1=C/C(C)(F)P   activation energy 74.1 kcal/mol, ΔE +15.9 kcal/mol
  C#CC#CC(C)(F)P.O   activation energy 82.7 kcal/mol, ΔE +26.7 kcal/mol  (loss of water)

* * *

From C=C=C1O[C@@H](C)[C@](C)(N)O1
  C=CC(=O)OC(C)C(C)=N   activation energy 42.1 kcal/mol, ΔE -31.9 kcal/mol
  C=C=C(O)OC(C)C(C)=N   activation energy 42.7 kcal/mol, ΔE +11.0 kcal/mol
  C=C=C(O)OC(C)C(=C)N   activation energy 50.9 kcal/mol, ΔE +14.8 kcal/mol
  C=CC(=O)OC(C)(N)C=C   activation energy 52.9 kcal/mol, ΔE -27.7 kcal/mol
  C=C=C1OC(C)=C(C)O1.N   activation energy 76.6 kcal/mol, ΔE +20.5 kcal/mol  (loss of ammonia)

* * *

From O[C@@H]1CNN2C[C@H]12
  C[C@H]1[N-][NH+]=C[C@H]1O   activation energy 47.8 kcal/mol, ΔE -6.8 kcal/mol
  C[C@H]1N=NC[C@H]1O   activation energy 64.3 kcal/mol, ΔE -26.9 kcal/mol
  C1=CC2CN2N1.O   activation energy 73.7 kcal/mol, ΔE +3.9 kcal/mol  (loss of water)
  O=CCNN1CC1   activation energy 86.5 kcal/mol, ΔE +6.2 kcal/mol
  CNN1CC1C=O   activation energy 90.6 kcal/mol, ΔE +3.6 kcal/mol

* * *

From C=CC/N=C/C(=C)OC
  C=C(C#N)OC.C=CC   activation energy 46.7 kcal/mol, ΔE +2.4 kcal/mol  (loss of propene)
  C=C1CN1/C=C(\C)OC   activation energy 86.4 kcal/mol, ΔE +23.2 kcal/mol

* * *

From CN1CO/C1=N\N
  C=[N+](C)/C([O-])=N/N   activation energy 30.0 kcal/mol, ΔE -5.2 kcal/mol  (ring opening)
  C=O.CN=C=NN   activation energy 42.1 kcal/mol, ΔE +19.3 kcal/mol  (retro-[2+2] cycloaddition)